Reactions found by calculation (gas phase, electronic energies; reactants and products apart; closed-shell steps only; machine-learned potential, ±0.6 kcal/mol)

CSC1=C(F)[PH:3]1.N[C@H]1[C@H]2[C@@H]1[C:1]2=[O:2] → CSC1=C(F)[P:3]1[O:2][C@@H:1]1[C@H]2[C@H](N)[C@H]21 (addition): broken P3–H4; formed C1–H4, O2–P3; activation energy 24.3 kcal/mol; ΔE = -35.0 kcal/mol

CN(N)C[O:3][N:2](C)[CH2:1]C → C/[CH:1]=[N:2]/C.CN(N)C[OH:3] (fragmentation): broken C1–H4, N2–O3; formed O3–H4; activation energy 60.8 kcal/mol; ΔE = -22.4 kcal/mol

CC[N:1]([CH3:2])[O:3]CN(C)N → CC[N:1]=[CH2:2].CN(N)C[OH:3] (fragmentation): broken N1–O3, C2–H4; formed O3–H4; activation energy 61.1 kcal/mol; ΔE = -18.4 kcal/mol

CN(N)C[O:3][N:2](C)[CH2:1]C → C/[CH:1]=[N:2]\C.CN(N)C[OH:3] (fragmentation): broken C1–H4, N2–O3; formed O3–H4; activation energy 62.2 kcal/mol; ΔE = -18.9 kcal/mol

O=C(O)C#CN(C=[CH2:1])[OH:2] → O=C(O)C#C/[N+](=C/[CH3:1])[O-:2] ([1,4] hydrogen shift): broken O2–H3; formed C1–H3; activation energy 35.5 kcal/mol; ΔE = 4.2 kcal/mol

C=CN(O)C#[C:1][C:2](=O)[OH:3] → C=CN(O)C#[CH:1].O=[C:2]=[O:3] (loss of carbon dioxide): broken C1–C2, O3–H4; formed C1–H4; activation energy 54.5 kcal/mol; ΔE = -5.3 kcal/mol

O=C(O)[C:4]#C[N:3](O)[CH:2]=[CH2:1] → O=C(O)[CH:4]=C=[N:3]O.[CH:1]#[CH:2] (loss of acetylene): broken C1–H5, C2–N3; formed C4–H5; activation energy 59.8 kcal/mol; ΔE = 17.8 kcal/mol

OC(C#[C:3]N(O)[CH:2]=[CH2:1])=[O:4] → OC1=C=[C:3]2N(O)[CH:2]2[CH2:1][O:4]1 (rearrangement): formed C1–O4, C2–C3; activation energy 66.0 kcal/mol; ΔE = 57.4 kcal/mol